Easiest reactions found, calculated (gas phase, electronic energies; reactants and products apart; closed-shell steps only; machine-learned potential)

**C1SN=C2SC12.C=NC1OC1=C**
1. C=N[C@@H]1C(=O)CN2SC[C@@H]3S[C@]312; barrier 18.9 ± 2.2 kcal/mol, ΔE -86.7 ± 0.9 kcal/mol
2. C=N[C@@H]1O[C@@]1(C)N1SCC2=C1S2; barrier 52.7 ± 0.9 kcal/mol, ΔE -4.4 ± 0.8 kcal/mol  (addition)

**N#C/C(N)=C(/C#N)CN**
1. N#CC(=N)C(=C=N)CN; barrier 53.2 ± 0.6 kcal/mol, ΔE +23.8 ± 0.6 kcal/mol  ([1,5] hydrogen shift)
2. N#CC1=C(N)C(=N)NC1; barrier 59.0 ± 0.6 kcal/mol, ΔE -15.7 ± 0.6 kcal/mol
3. C=N.N#CC(N)=C=C=N; barrier 66.7 ± 0.6 kcal/mol, ΔE +62.2 ± 0.6 kcal/mol
4. C=N.N#C/C=C(\N)C#N; barrier 71.8 ± 0.6 kcal/mol, ΔE +23.7 ± 0.6 kcal/mol
5. N#CC(=N)C(C#N)CN; barrier 72.2 ± 0.6 kcal/mol, ΔE +7.1 ± 0.6 kcal/mol  ([1,3] hydrogen shift)
6. N#CC1(C(N)=C=N)CN1; barrier 82.7 ± 2.1 kcal/mol, ΔE +45.9 ± 0.6 kcal/mol

**CC1(C=C=S)COC1**
1. C[C@@]12CO[C@@H]1[C@@H]2C=S; barrier 45.0 ± 2.1 kcal/mol, ΔE +8.6 ± 0.6 kcal/mol
2. C[C@@]12COC(=S)[C@@H]1C2; barrier 55.9 ± 2.1 kcal/mol, ΔE -32.8 ± 0.6 kcal/mol
3. S=CC1CC12COC2; barrier 57.0 ± 2.1 kcal/mol, ΔE +7.6 ± 0.6 kcal/mol
4. CC1(C#CS)COC1; barrier 58.6 ± 0.6 kcal/mol, ΔE +12.9 ± 0.6 kcal/mol
5. CC1=CC(=S)COC1; barrier 62.0 ± 0.6 kcal/mol, ΔE -32.3 ± 0.6 kcal/mol  ([1,3] shift of a group)
6. C#CS.CC1=COC1; barrier 65.4 ± 0.6 kcal/mol, ΔE +43.8 ± 0.6 kcal/mol
7. C=C(C)C=C=S.C=O; barrier 66.3 ± 0.6 kcal/mol, ΔE +4.8 ± 0.6 kcal/mol  (retro-[2+2] cycloaddition)
8. COCC(C)=C=C=S; barrier 90.1 ± 0.7 kcal/mol, ΔE +6.3 ± 0.6 kcal/mol

**NNC(F)(C#CF)B(O)CP**
1. N=C(F)C#CF.NB(O)CP; barrier 42.8 ± 0.8 kcal/mol, ΔE -35.5 ± 0.8 kcal/mol

**C/C=C/OPO.OC1=NOC1S**
1. CC[C@@H](OPO)N1O[C@H](S)C1=O; barrier 16.1 ± 0.9 kcal/mol, ΔE -34.6 ± 0.8 kcal/mol  (addition)

**CC/C(S)=C\CCS**
1. CCC1(S)CCCS1; barrier 49.7 ± 2.1 kcal/mol, ΔE -17.8 ± 0.6 kcal/mol
2. CC.S=C=CCCS; barrier 79.0 ± 0.6 kcal/mol, ΔE +23.4 ± 0.6 kcal/mol  (loss of ethane)

**C[C@@]12C[C@]1(N)C[Si@@H]2C#CF**
1. C[C@H]1CC(N)=C[Si@@H]1C#CF; barrier 49.0 ± 0.8 kcal/mol, ΔE -28.8 ± 0.7 kcal/mol

**C=NCC1CN1.N=CC(O)F**
1. O[C@@H](F)CNC/N=C/[C@@H]1CN1; barrier 19.4 ± 0.8 kcal/mol, ΔE -22.1 ± 0.8 kcal/mol  (addition)
2. O/C(F)=C/NCNCC1CN1; barrier 47.0 ± 0.8 kcal/mol, ΔE -7.9 ± 0.8 kcal/mol  (addition)